Computed reactant, transition state and product (gas phase, no zero-point energy; from a machine-learned potential, ±4 kJ/mol)

C#CC[C@@H]1C(=O)NC(=O)[C@H]1NC(C)=O → C.C#CC[C@@H]1C(=O)NC(=O)[C@H]1N=C=O (loss of methane)

24
reactant, positions in Å
O 1.88 2.41 2.31
C 1.70 1.42 1.66
N 2.65 0.44 1.41
C 2.21 -0.57 0.57
O 2.78 -1.60 0.34
C 0.88 -0.09 -0.01
C 0.40 0.96 1.01
N -0.01 -1.17 -0.30
C -0.61 -1.25 -1.53
C -1.42 -2.49 -1.78
O -0.50 -0.36 -2.35
C -0.41 2.12 0.45
C -1.78 1.73 0.13
C -2.91 1.39 -0.11
H 3.56 0.43 1.85
H 1.10 0.40 -0.96
H -0.17 0.46 1.79
H 0.03 -2.00 0.27
H -1.48 -3.14 -0.91
H -0.98 -3.03 -2.61
H -2.42 -2.19 -2.07
H 0.07 2.52 -0.44
H -0.42 2.92 1.19
H -3.91 1.10 -0.35

24
transition state, 357 kJ/mol above the reactant
O 1.92 2.34 2.42
C 1.74 1.43 1.66
N 2.70 0.51 1.28
C 2.27 -0.39 0.31
O 2.90 -1.33 -0.09
C 0.88 0.07 -0.13
C 0.44 1.05 0.96
N -0.01 -1.05 -0.34
C -0.52 -1.28 -1.52
C -1.50 -2.86 -1.14
O -0.61 -0.92 -2.64
C -0.33 2.27 0.50
C -1.65 1.92 -0.02
C -2.74 1.61 -0.44
H 3.63 0.49 1.67
H 1.03 0.61 -1.08
H -0.15 0.49 1.69
H -0.73 -2.20 -0.28
H -1.62 -3.46 -0.23
H -1.05 -3.49 -1.90
H -2.48 -2.49 -1.42
H 0.23 2.80 -0.27
H -0.43 2.96 1.34
H -3.70 1.35 -0.81

24
product, 67 kJ/mol relative to the reactant
O 1.91 2.29 2.51
C 1.78 1.48 1.64
N 2.76 0.59 1.22
C 2.40 -0.19 0.13
O 3.05 -1.08 -0.34
C 1.06 0.35 -0.36
C 0.55 1.22 0.79
N 0.18 -0.72 -0.73
C -0.66 -0.82 -1.59
C -1.90 -3.72 -0.25
O -1.49 -1.04 -2.37
C -0.14 2.52 0.38
C -1.30 2.27 -0.47
C -2.23 2.01 -1.18
H 3.65 0.50 1.68
H 1.28 0.98 -1.23
H -0.14 0.62 1.40
H -1.21 -3.19 0.40
H -2.31 -4.57 0.28
H -1.37 -4.06 -1.13
H -2.70 -3.05 -0.55
H 0.57 3.15 -0.16
H -0.43 3.07 1.28
H -3.06 1.78 -1.81

Changing bonds at start, saddle and product (Å; atoms numbered as listed): N8-H18 1.00, 1.35, 3.05; C9-C10 1.51, 1.89, 3.43; C10-H18 2.55, 1.33, 1.09